Calculated reaction path (electronic energies, gas phase; ±2 kJ/mol)

C[C@@H]1O[C@@H](Cl)C1=C=O → CC1OC=C1C(=O)Cl ([1,3] shift of a group)

Reactant (Å):
C 0.743 -1.599 0.101
C -0.396 -0.646 -0.125
O -0.364 -0.056 -1.460
C -0.374 1.262 -0.958
Cl -1.890 2.139 -1.362
C -0.291 0.754 0.444
C -0.192 1.295 1.628
O -0.095 1.768 2.685
H 1.692 -1.105 -0.089
H 0.644 -2.455 -0.565
H 0.727 -1.959 1.130
H -1.364 -1.119 0.045
H 0.427 1.879 -1.353

Transition state (Å), 102 kJ/mol above it:
C 0.865 -1.712 0.083
C -0.216 -0.691 -0.084
O -0.214 -0.134 -1.471
C -0.085 1.093 -0.990
Cl -1.886 2.690 -0.456
C 0.016 0.751 0.370
C -0.600 1.434 1.368
O -0.952 1.776 2.402
H 1.832 -1.288 -0.182
H 0.663 -2.581 -0.539
H 0.896 -2.030 1.124
H -1.215 -1.070 0.125
H 0.169 1.919 -1.627

Product (Å), at -60 kJ/mol:
C 0.841 -1.489 0.337
C -0.321 -0.780 -0.287
O -0.053 -0.416 -1.713
C -0.228 0.881 -1.358
Cl -0.788 3.260 0.700
C -0.485 0.702 -0.047
C -0.751 1.514 1.100
O -0.930 1.142 2.219
H 1.752 -0.910 0.201
H 0.970 -2.475 -0.104
H 0.655 -1.603 1.405
H -1.246 -1.352 -0.260
H -0.144 1.685 -2.072

Bond lengths, start to saddle to product (Å; atoms in order): C4–Cl5 1.80, 2.47, 3.19; Cl5–C7 3.54, 2.56, 1.79